Easiest calculated reactions found for CSC(=O)CB(O)O, by partner (gas phase, electronic energies; reactants and products apart; closed-shell steps only; ±3 kJ/mol)

barrier and reaction energy in kJ/mol
ethanol → CSC(O)(CCO)CB(O)O   327   -26
phosphaethene → CPO/C(C=[B-](O)O)=[S+]/C   108   -81
hydroxyborane → CSC(CB(O)O)OBO   72   -182
hydrogen cyanide → C/[S+]=C(\C=[B-](O)O)OC=N   141   +23
methanethiol → CB(O)O.CSC(=O)SC   301   -23
trimethylphosphine → C.CSP(C)C.O=C=CB(O)O   382   +39
methylenetrimethylphosphorane → CSC(=O)CB(O)OP(C)(C)(C)C   -49   -105
hydrogen bromide → CSC(=O)C[B-](O)([OH2+])Br   48   -6
nitrone → CON(C)CSC(=O)CB(O)O   274   -70
N,N-dimethylvinylamine → CCC(SC(=O)CB(O)O)N(C)C   311   -102
vinyl alcohol → CSC(CB(O)O)OCC=O   428   -2